Easiest reactions found, calculated (gas phase, no zero-point energy; closed-shell steps only; ±0.6 kcal/mol)

{
  "reactant": "O=CCCC(=O)CCl",
  "reactions_kcal_mol": [
    {
      "product": "OC1(CCl)CC=CO1",
      "barrier": 44.8,
      "reaction_energy": 3.7
    },
    {
      "product": "OC1CC=C(CCl)O1",
      "barrier": 45.9,
      "reaction_energy": 4.8
    },
    {
      "product": "OC1CC/C(=C\\Cl)O1",
      "barrier": 48.4,
      "reaction_energy": 4.2
    },
    {
      "product": "OC1CC/C(=C/Cl)O1",
      "barrier": 49.7,
      "reaction_energy": 4.2
    },
    {
      "product": "O=C1CCC(CCl)O1",
      "barrier": 59.8,
      "reaction_energy": -18.5
    },
    {
      "product": "O=CCC/C(O)=C\\Cl",
      "barrier": 67.2,
      "reaction_energy": 9.6,
      "type": "[1,3] hydrogen shift"
    },
    {
      "product": "O=C1CCC(Cl)OC1",
      "barrier": 70.9,
      "reaction_energy": -2.1
    },
    {
      "product": "O=CC/C=C(\\O)CCl",
      "barrier": 74.8,
      "reaction_energy": 9.8,
      "type": "[1,3] hydrogen shift"
    },
    {
      "product": "O=C(CCl)C/C=C\\O",
      "barrier": 75.2,
      "reaction_energy": 7.9,
      "type": "[1,3] hydrogen shift"
    },
    {
      "product": "O=C1CC[C@H](O)[C@H]1Cl",
      "barrier": 84.3,
      "reaction_energy": -6.2
    }
  ]
}

{
  "reactant": "C=C[C@H]1CC[C@](N)(NCC)C1",
  "reactions_kcal_mol": [
    {
      "product": "C=CC(CC)C/C(N)=N/CC",
      "barrier": 75.4,
      "reaction_energy": -0.8
    },
    {
      "product": "C=CC(CC)CC(=N)NCC",
      "barrier": 79.8,
      "reaction_energy": -0.4
    }
  ]
}